Calculated reaction path (electronic energies, gas phase; from a machine-learned potential, ±0.02 eV)

CO/C(CN)=C1/CN1 → COC1=C([NH-])C[NH2+]C1 ([1,5] shift of a group)

Start (Å)
C -0.102 -1.969 1.602
O 0.621 -1.546 0.458
C 0.291 -0.279 0.025
C 0.664 0.849 0.941
N 0.471 2.145 0.304
C -0.230 -0.128 -1.180
C -0.797 0.653 -2.251
N -0.633 -0.840 -2.325
H 0.197 -2.995 1.794
H -1.178 -1.933 1.416
H 0.131 -1.363 2.478
H 1.692 0.659 1.274
H 0.036 0.824 1.833
H 0.716 2.882 0.952
H 1.092 2.234 -0.489
H -1.791 1.055 -2.109
H -0.166 1.192 -2.941
H -1.514 -1.321 -2.180

Saddle point (Å), 1.58 eV above the start
C -0.135 -2.081 1.551
O 0.692 -1.661 0.478
C 0.331 -0.436 -0.030
C 0.624 0.801 0.777
N 0.541 1.951 -0.149
C -0.223 -0.217 -1.236
C -0.640 1.121 -1.570
N -0.728 -0.783 -2.361
H 0.179 -3.085 1.822
H -1.184 -2.094 1.251
H -0.021 -1.429 2.422
H 1.614 0.738 1.235
H -0.096 0.973 1.583
H 0.275 2.810 0.312
H 1.421 2.090 -0.627
H -1.614 1.454 -1.232
H -0.254 1.580 -2.468
H -1.282 -1.611 -2.156

Product (Å), 0.44 eV from the start
C -0.342 -2.190 1.223
O 0.773 -1.627 0.543
C 0.490 -0.384 0.010
C 0.721 0.849 0.811
N 0.609 1.868 -0.293
C -0.340 -0.149 -1.083
C -0.500 1.354 -1.176
N -0.964 -0.867 -1.980
H -0.089 -3.221 1.460
H -1.232 -2.166 0.591
H -0.549 -1.650 2.151
H 1.699 0.924 1.285
H -0.045 1.147 1.552
H 0.437 2.813 0.046
H 1.474 1.834 -0.824
H -1.440 1.697 -0.742
H -0.389 1.744 -2.184
H -0.811 -1.855 -1.787

Bond lengths, start to saddle to product (Å; atoms in order): C7–N8 1.50, 2.06, 2.41; N5–C7 3.22, 2.03, 1.51